Isomers by computed energy, kJ/mol (electronic energies, gas phase; best shapes found; from a machine-learned potential, ±2 kJ/mol)

| isomer | energy |
|---|---|
| CC1(S)OCOC1=N | 0 |
| CC(S)(C#N)OCO | 37 |
| CC1(OCO)SC1=N | 76 |